Lowest calculated barriers found (electronic energies, gas phase; relative to separate molecules; products apart, ions in contact; closed-shell steps only; machine-learned potential, ±0.6 kcal/mol)

# CC(Cl)CCCO
1. C/C=C/CCO.Cl; barrier 50.7 kcal/mol   energy change +18.8 kcal/mol  (loss of hydrogen chloride)
2. C=CCCCO.Cl; barrier 52.4 kcal/mol   energy change +21.8 kcal/mol  (loss of hydrogen chloride)
3. C=CCC(C)Cl.O; barrier 71.1 kcal/mol   energy change +12.3 kcal/mol  (loss of water)
4. CC(CCl)CCO; barrier 75.9 kcal/mol   energy change +3.0 kcal/mol
5. C=O.CCC(C)Cl; barrier 95.0 kcal/mol   energy change +18.5 kcal/mol  (loss of formaldehyde)
6. ClC1CCCC1.O; barrier 103.8 kcal/mol   energy change -2.8 kcal/mol  (loss of water)
# CCCC(C)=O.OC1C/C1=C/Cl
1. C#CCC=O.CCCC(C)(O)Cl; barrier 30.9 kcal/mol   energy change -6.8 kcal/mol
2. CCC[C@](C)(O)[C@@H](Cl)C1=C(O)C1; barrier 48.6 kcal/mol   energy change -2.9 kcal/mol  (addition)
3. CCC[C@](C)(O)[C@]1(O)C/C1=C/Cl; barrier 71.2 kcal/mol   energy change -13.1 kcal/mol  (addition)
# O[SiH](Br)CCOC1=CC1
1. C=C[SiH](O)Br.O=C1CC1; barrier 43.4 kcal/mol   energy change -4.3 kcal/mol
2. C=C.O=C1C[C@H]1[Si@@H](O)Br; barrier 51.6 kcal/mol   energy change -6.8 kcal/mol  (loss of ethylene)
3. O[SiH]1CC[O+]1C1=CC1.[Br-]; barrier 65.0 kcal/mol   energy change +38.6 kcal/mol  (loss of bromide)
# CC/C(C)=N/C(=O)COCF
1. C=C(O)/N=C(\C)CC.O=CF; barrier 66.5 kcal/mol   energy change +9.4 kcal/mol
2. CCC1COC(COCF)=N1; barrier 74.6 kcal/mol   energy change +1.9 kcal/mol
# CCC(O)CC(C)=S
1. C=C(C)S.CCC=O; barrier 37.3 kcal/mol   energy change +17.8 kcal/mol
2. CCC(O)/C=C(/C)S; barrier 48.4 kcal/mol   energy change +2.6 kcal/mol
3. CCC(O)/C=C(\C)S; barrier 60.1 kcal/mol   energy change +4.5 kcal/mol  ([1,3] hydrogen shift)
4. CC/C=C\C(C)=S.O; barrier 61.3 kcal/mol   energy change +13.5 kcal/mol  (loss of water)
5. C/C=C/CC(C)=S.O; barrier 72.9 kcal/mol   energy change +13.3 kcal/mol  (loss of water)
6. CC(C)=S.CCC=O; barrier 85.9 kcal/mol   energy change +13.4 kcal/mol
7. CC.CC(=S)CC=O; barrier 90.0 kcal/mol   energy change +15.5 kcal/mol  (loss of ethane)
8. C.CCC1CC(=S)O1; barrier 94.3 kcal/mol   energy change +14.5 kcal/mol  (loss of methane)
# BC=C=CC=C.OC(CCl)N=S
1. B/C=C1\C=CCN(C(O)CCl)S1; barrier 2.1 kcal/mol   energy change -62.6 kcal/mol  ([4+2] cycloaddition)
2. B/C=C1/C=CCSN1C(O)CCl; barrier 4.2 kcal/mol   energy change -60.2 kcal/mol  ([4+2] cycloaddition)